Computed barriers and reaction energies (gas phase, electronic energies; from a machine-learned potential)

C=C(C#CC)[CH:2]1O[CH2:1]1>>C=C(C#CC)[CH-:2][O+]=[CH2:1]
broken C1-C2
Ea = 51.9 ± 2.0 kcal/mol, ΔE 39.8 ± 2.0 kcal/mol

C=[C:4](C#[C:5]C)[CH:3]1[CH2:1][O:2]1>>C=[C:4]=C=[C:5](C)[CH2:1][CH:3]=[O:2]
broken C1-O2, C3-C4; formed C1-C5
Ea = 58.7 ± 0.4 kcal/mol, ΔE -11.4 ± 0.3 kcal/mol

CC#CC([CH:3]1[CH2:1][O:2]1)=[CH2:4]>>CC#C/C(=[CH:3]/[CH:1]=[O:2])[CH3:4]
broken C1-H5, O2-C3; formed C4-H5
Ea = 65.3 ± 2.0 kcal/mol, ΔE -25.6 ± 0.3 kcal/mol

C(#C[CH3:2])C(C1CO1)=[CH2:1]>>C(=C=[CH2:2])=C(C1CO1)[CH3:1]
broken C2-H3; formed C1-H3
Ea = 71.6 ± 0.3 kcal/mol, ΔE 9.7 ± 0.3 kcal/mol